Calculated relative energies of isomers, kcal/mol (electronic energies, gas phase; best shapes found; ±0.6 kcal/mol)

| isomer | energy |
|---|---|
| O=C(Cl)N1CC(O)=C(Br)C1O | 0.0 |
| C=C(O)C(O)(Br)/C=N\C(=O)Cl | 25.9 |
| O/C=N/C1(Cl)CC(O)=C(Br)O1 | 26.3 |
| C=C(O)[C@]1(Br)OC(Cl)=N[C@H]1O | 26.9 |
| C=C1O[C@]2(Cl)N[C@@H](O)[C@@]1(Br)O2 | 31.5 |
| C=C(O)C(Br)(C=O)OC(=N)Cl | 37.3 |

| isomer | energy |
|---|---|
| C[C@H]1CC[C@](C)(Br)C1 | 0.0 |
| C[C@H]1C[C@H](Br)[C@H](C)C1 | 1.9 |
| C[C@H]1CC[C@H](C)C1Br | 2.6 |

| isomer | energy |
|---|---|
| CC1(C)CC1C(N)=O | 0.0 |
| CC1(C)CC=C(N)O1 | 6.3 |
| CC1(C)C=C(N)OC1 | 10.9 |
| CC1(C)CC1C(=N)O | 12.8 |
| C=C(C)C/C=C(/N)O | 18.8 |
| CC(C)(C)C1OC1=N | 31.7 |
| CC(C)CC1OC1=N | 34.2 |

| isomer | energy |
|---|---|
| CCC1=CNCCN1 | 0.0 |
| CCC1C=NCCN1 | 0.8 |
| CC[C@H]1[C@H]2NCCN12 | 20.8 |
| C=CN1[C@@H](CC)[C@H]1N | 24.3 |